Computed activation energies (electronic energies, gas phase; closed-shell steps only; from a machine-learned potential)

{
 "reactant": "C/C(CO)=C(\\C=N)C(=O)F",
 "reactions_kcal_mol": [
  {
   "product": "CC1=C(C=N)C(=O)OC1.F",
   "barrier": 30.8,
   "error": 0.7,
   "type": "loss of hydrogen fluoride"
  },
  {
   "product": "CC1(/C(C=N)=C(\\O)F)CO1",
   "barrier": 33.5,
   "error": 0.7
  }
 ]
}

{
 "reactant": "C[SiH2]C(Br)=C=C=O",
 "reactions_kcal_mol": [
  {
   "product": "C[SiH2]C#CC(=O)Br",
   "barrier": 27.6,
   "error": 0.5,
   "type": "[1,3] shift of a group"
  },
  {
   "product": "C[SiH](Br)C=C=C=O",
   "barrier": 34.5,
   "error": 0.5
  },
  {
   "product": "C[SiH]1C(Br)=C1C=O",
   "barrier": 55.4,
   "error": 0.5
  },
  {
   "product": "C[SiH2]OC1=C=C1Br",
   "barrier": 69.3,
   "error": 0.5
  },
  {
   "product": "C[SiH]1C(Br)=C1[C]O",
   "barrier": 71.0,
   "error": 0.5
  },
  {
   "product": "C=[SiH2].O=CC#CBr",
   "barrier": 72.5,
   "error": 0.6
  },
  {
   "product": "OC1=C=C(Br)[SiH2]C1",
   "barrier": 90.0,
   "error": 0.5
  }
 ]
}

{
 "reactant": "CC/C=C(\\F)CO",
 "reactions_kcal_mol": [
  {
   "product": "CCCC1(F)CO1",
   "barrier": 71.2,
   "error": 0.5
  },
  {
   "product": "CCC=C=CO.F",
   "barrier": 76.0,
   "error": 0.5,
   "type": "loss of hydrogen fluoride"
  },
  {
   "product": "C=C(F)/C=C/C.O",
   "barrier": 84.7,
   "error": 0.5,
   "type": "loss of water"
  },
  {
   "product": "C#CCC.C=O.F",
   "barrier": 88.6,
   "error": 0.5
  },
  {
   "product": "OCC(F)C1CC1",
   "barrier": 89.4,
   "error": 2.1
  },
  {
   "product": "C=O.CC/C=C\\F",
   "barrier": 93.0,
   "error": 0.5,
   "type": "loss of formaldehyde"
  }
 ]
}

{
 "reactant": "CO/C=C\\C(C)=N",
 "reactions_kcal_mol": [
  {
   "product": "C=C(N)/C=C\\OC",
   "barrier": 65.4,
   "error": 0.5,
   "type": "[1,3] hydrogen shift"
  },
  {
   "product": "COC=C=C(C)N",
   "barrier": 65.5,
   "error": 0.5,
   "type": "[1,3] hydrogen shift"
  },
  {
   "product": "CC(=N)C(C)C=O",
   "barrier": 75.5,
   "error": 0.5,
   "type": "[1,3] shift of a group"
  },
  {
   "product": "C=COC.CC#N",
   "barrier": 105.8,
   "error": 0.5
  }
 ]
}